Computed reactions and their energies (gas phase, no zero-point energy; relative to separate molecules; products apart, ions in contact)

From COC/[O+]=C(\C)C1CS1
→ C=O.C=[O+][C@@H](C)[C@@H]1CS1: ΔE 105 ± 3 kJ/mol

---

From COC(=O)CN[O-]
→ CO/C([O-])=C\NO: ΔE -46 ± 2 kJ/mol
→ COC(=O)C[N-]O: ΔE 45 ± 2 kJ/mol
→ O=[NH+]CC(=O)[O-].[CH3-]: ΔE 52 ± 9 kJ/mol
→ C1NO1.CO[C-]=O: ΔE 117 ± 2 kJ/mol

---

From COC#CO.NSC1=NCS1
→ COC(=C=O)N1CSC1SN: ΔE -176 ± 3 kJ/mol
→ COC=C=O.NSC1=NCS1: ΔE -123 ± 3 kJ/mol
→ CO/C(=C\O)C1(SN)N=CS1: ΔE -240 ± 3 kJ/mol

---

From CCC(N)=C=CNC
→ CCC(=N)/C=C/NC: ΔE -90 ± 2 kJ/mol
→ CC/C(N)=C\C=N\C: ΔE -94 ± 2 kJ/mol
→ C#CC(N)CC.C=N: ΔE 104 ± 2 kJ/mol
→ C=C.CNCC#CN: ΔE 154 ± 2 kJ/mol
→ C/C=C([NH3+])/[C-]=C\NC: ΔE 234 ± 2 kJ/mol
→ C/N=C/C#CN.CC: ΔE 94 ± 2 kJ/mol

---

From C=CCC(=O)NC=O
→ C=CC/C(O)=N\C=O: ΔE 65 ± 2 kJ/mol
→ C=CCC(=O)/N=C/O: ΔE 60 ± 2 kJ/mol
→ C=CC.O=C=NC=O: ΔE 93 ± 2 kJ/mol
→ O=C1CCCOC=N1: ΔE 39 ± 2 kJ/mol
→ C=C/C=C(/O)NC=O: ΔE 55 ± 2 kJ/mol

---

From C=C(O)CC(O)[SiH2]C
→ C=C(C)O.C[SiH2]C=O: ΔE 79 ± 2 kJ/mol
→ C=C1C[C@@H](O)[Si@@H](C)O1.[H][H]: ΔE -38 ± 2 kJ/mol
→ C[SiH2]C(O)CC(C)=O: ΔE -46 ± 2 kJ/mol
→ C=C(CCO)O[SiH2]C: ΔE -107 ± 2 kJ/mol
→ C/[SiH]=C/O.C=C(C)O: ΔE 186 ± 2 kJ/mol
→ C=CC[C@@H](O)[Si@@H](C)O: ΔE -153 ± 2 kJ/mol
→ C=C=O.C[SiH2]C(C)O: ΔE 78 ± 2 kJ/mol

---

From OC(S)=C=CC1=CCC1
→ OC(=S)/C=C/C1=CCC1: ΔE -147 ± 3 kJ/mol
→ O.S=C=C=CC1=CCC1: ΔE 27 ± 3 kJ/mol
→ O=C=C=CC1=CCC1.S: ΔE 41 ± 3 kJ/mol

---

From C[C@@H](Cl)S[C@H](N)[C@H](O)Cl
→ C[C@@H](Cl)S[C@H](N)C=O.Cl: ΔE 50 ± 3 kJ/mol
→ C=CS[C@H](N)[C@H](O)Cl.Cl: ΔE 72 ± 3 kJ/mol
→ CC(Cl)S/C(N)=C/Cl.O: ΔE 48 ± 3 kJ/mol

---

From C#C[C@@H](C)C(=O)[Si@@H](C)S
→ C#C[C@@H](C)[C@@]1(O)S[Si@@H]1C: ΔE 49 ± 3 kJ/mol
→ C#CC(C)C=O.C[Si-]=[SH+]: ΔE 160 ± 3 kJ/mol
→ C=C1[C@@H](C)C(=O)[Si@@]1(C)S: ΔE -84 ± 3 kJ/mol
→ C#C[C@@H](C)/C=[O+]/[Si@@H](C)[S-]: ΔE 13 ± 3 kJ/mol
→ C=C1S[Si@H](C)C(=O)[C@@H]1C: ΔE -125 ± 3 kJ/mol
→ C#C/C(C)=C(/O)[SiH](C)S: ΔE -9 ± 3 kJ/mol

---

From N#COC(S)S
→ N=C=O.S=CS: ΔE -82 ± 2 kJ/mol
→ N#COC=S.S: ΔE 54 ± 2 kJ/mol

---

From CC[C@@]1([C@@H](O)Cl)C=C(C)N1
→ CCC1(C=O)C=C(C)N1.Cl: ΔE 37 ± 3 kJ/mol
→ [CH2-]C1=C[C@@](CC)([C@@H](O)Cl)[NH2+]1: ΔE 193 ± 3 kJ/mol
→ C#CC.CCC(=N)C(O)Cl: ΔE 83 ± 3 kJ/mol

---

From C=CC12C=C1N2.CNN=C=C=S
→ C=C[C@@]12[NH2+][C-]1[C@@H]2C(=C=S)/N=N/C: ΔE -92 ± 4 kJ/mol
→ C=C[C@@]12N=C1[C@@H]2C(S)=C=NNC: ΔE -129 ± 4 kJ/mol